Isomers, calculated energies in kcal/mol (gas phase, no zero-point energy; best shapes found; from a machine-learned potential)

C=C=C/C=[NH+]/[B-](F)(F)F  0.0
C#CC/C=[NH+]/[B-](F)(F)F  4.0 ± 0.6
C#CCC(F)NB(F)F  18.5 ± 0.6
F[B-](F)(F)/[NH+]=C/C1C=C1  20.1 ± 0.6

---

CNC1(Cl)CC=C(C)O1  0.0
CN/C(Cl)=C/CC(C)=O  5.2 ± 0.6
C=CC(C)O/C(Cl)=N/C  15.5 ± 0.6

---

C#C[C@](C)(N)[C@@H](C)[C@@H](C)Br  0.0
C=C1N[C@]1(C)[C@@H](C)[C@@H](C)Br  0.0
C[C@H]1[C@@](C)(Br)C[C-]2[NH2+][C@@]21C  29.2 ± 0.7

---

CC(=O)[Si](C)(Br)CCC#N  0.0
CC(=O)[Si](C)(CBr)CC#N  27.1 ± 0.7
C=C(O)[Si](C)(CBr)CC#N  32.8 ± 0.7
C=C1OC(=N)C[Si]1(C)CBr  36.3 ± 0.7
CC(=O)[Si](C)(C=C=N)CBr  47.8 ± 0.7

---

C=C(C)C(C)CCC  0.0
C[C@H]1C[C@@H](C)C1(C)C  1.2 ± 0.3
C=CC(C)(C)C(C)C  2.2 ± 0.3

---

CCC(=N)C(N)SCOC  0.0
CCC(N)(C=N)SCOC  2.5 ± 0.7
CCC([S-])(C=N)[NH2+]COC  17.7 ± 0.7
CCC([NH3+])([C-]=N)SCOC  62.0 ± 0.7

---

C=NC(C)(CC=N)C(=N)N  0.0
C=NC1(C)CCNNC1=N  17.4 ± 0.7
C=N[C@]1(C)CCN2N[C@]21N  26.1 ± 0.7
C/N=C(\C)CCN1NC1=N  46.5 ± 0.7
C=NC(C)CCN1NC1=N  50.8 ± 0.7

---

C=NC1=C(C=S)OC=CC1  0.0
C/N=C1/CC=COC1=C=S  11.7 ± 0.7
C[N-]C1=CC=COC1C#[S+]  46.5 ± 2.1
CN1[C@H]2OC(=C=S)[C@@]13C[C@@H]23  77.7 ± 0.7

---

CN1CC=C(C=C=S)OC1  0.0
C=NCC(C)C(=O)C#CS  10.8 ± 0.7
CN1CC=C(C#CS)OC1  14.5 ± 0.7

---

C1[C@H]2C[C@H]3[C@@H]1C[C@H]3N2  0.0
C=C/C(=C\C)CC=N  12.6 ± 0.6
C=C1[C@@H](C)N[C@@H]2C[C@H]12  15.7 ± 0.6
C[C@H]1N[C@H]2CC=C1C2  51.8 ± 0.6
C[C@H]1N2[C@H]3CC[C@@]12C3  61.9 ± 0.6